Calculated reactions, lowest barriers found (gas phase, electronic energies; relative to the pair in contact; products in contact; from a machine-learned potential, ±0.6 kcal/mol)

Reactions of CC(=O)OC(C)Cl.[OH-]

| product | reaction energy (kcal/mol) | barrier (kcal/mol) | kind |
|---|---|---|---|
| CC(=O)O.CC=O.[Cl-] | -54 | 1 | loss of chloride |
| C=CCl.CC(=O)[O-].O | -25 | 9 | loss of water |
| CC(=O)O[CH-]Cl.CO | 15 | 84 | substitution at carbon |


Reactions of C=C[O-].CC#CC(C)Cl

| product | reaction energy (kcal/mol) | barrier (kcal/mol) | kind |
|---|---|---|---|
| C=COC(C)=C=CC.[Cl-] | -24 | 13 |  |
| C=CC#CC.C=CO.[Cl-] | -28 | 14 | loss of chloride |
| C=CO/C(=[C-]\C)C(C)Cl | 15 | 20 | addition |


Reactions of C=CCCCCl.C[S-]

| product | reaction energy (kcal/mol) | barrier (kcal/mol) | kind |
|---|---|---|---|
| C=CCCCSC.[Cl-] | -30 | 10 | substitution at carbon |
| C=C.C=CCSC.[Cl-] | -3 | 47 | loss of chloride |


Reactions of CC(=O)C(C)Cl.[C-]#N

| product | reaction energy (kcal/mol) | barrier (kcal/mol) | kind |
|---|---|---|---|
| CC(=O)C(C)C#N.[Cl-] | -37 | 12 | substitution at carbon |
| C#N.C/C([O-])=C(/C)Cl | 10 | 13 | hydrogen transfer between molecules |
| C#N.C=C([O-])C(C)Cl | 3 | 17 | hydrogen transfer between molecules |
| C#N.C=CC(C)=O.[Cl-] | -11 | 26 | loss of chloride |